Computed reactions and barriers (electronic energies, gas phase; products apart; closed-shell steps only)

Cc1ccc(C(N=[N+]=[N-:2])=[O:1])cc1>>Cc1ccc(-c2nn[n:2][o:1]2)cc1
formed O1-N2
activation energy 18.7 ± 0.8 kcal/mol; ΔE 13.3 ± 0.8 kcal/mol

Cc1cc[c:1]([C:2](=O)[N:3]=[N+:4]=[N-])cc1>>Cc1cc[c:1]([N:3]=[C:2]=O)cc1.N#[N:4]
broken C1-C2, N3-N4; formed C1-N3
activation energy 31.8 ± 0.8 kcal/mol; ΔE -51.1 ± 0.8 kcal/mol

Cc1ccc([C:2](=O)[N:3]=[N+]=[N-:4])[cH:1]c1>>CC1=C[CH:1]([N:4]=[N+]=[N-:3])C(=[C:2]=O)C=C1
broken C2-N3; formed C1-N4
activation energy 58.2 ± 0.8 kcal/mol; ΔE 47.6 ± 0.8 kcal/mol

Cc1ccc(-c2ccc([CH2:2][C:3]#[CH:4])[cH:1]c2)cc1>>Cc1ccc(C2=C[CH:1]3C(=[CH:2][CH:3]=[CH:4]3)C=C2)cc1
broken C2-H5; formed C1-C4, C3-H5
activation energy 67.6 ± 0.7 kcal/mol; ΔE -2.8 ± 0.7 kcal/mol

COP(=O)(OC)c1cc[c:1]([CH2:2][OH:3])cc1>>COP(=O)(OC)c1cc[cH:1]cc1.[CH2:2]=[O:3]
broken C1-C2, O3-H4; formed C1-H4
activation energy 92.3 ± 1.0 kcal/mol; ΔE 19.5 ± 1.0 kcal/mol

O=S(c1ccc(OO)cc1)([CH3:1])=[O:2]>>O=S(c1ccc(OO)cc1)(=[CH2:1])[OH:2]
broken C1-H3; formed O2-H3
activation energy 64.0 ± 0.8 kcal/mol; ΔE 48.6 ± 0.8 kcal/mol

Oc1ccc([O:2][O:3][CH3:4])[cH:1]c1>>OC1=C[CH2:1]C(=[O:2])C=C1.[O:3]=[CH2:4]
broken O2-O3, C4-H5; formed C1-H5
activation energy 16.7 ± 0.4 kcal/mol; ΔE -29.8 ± 0.4 kcal/mol

CC(=O)Oc1ccc([NH2:2])[cH:1]c1>>CC(=O)OC1=C[CH2:1]C(=[NH:2])C=C1
broken N2-H3; formed C1-H3
activation energy 81.0 ± 0.8 kcal/mol; ΔE 26.6 ± 0.8 kcal/mol